Loss of isocyanic acid, calculated barrier (gas phase, no zero-point energy; closed-shell steps only; ±0.6 kcal/mol)

(barrier; kcal/mol)
CN(C)C1=C(OC#N)C1>>CN(C)C1=C=C1.N=C=O  39
O=C(F)OP12=[NH+]C1([O-])N2>>N=C=O.N=POC(=O)F  44
CCCN(C)N=C=O>>C=NCCC.N=C=O  60
C#CC(C)(OC)C(N)=O>>C=C=C(C)OC.N=C=O  61
C=C(C(N)=O)[SiH](C)C(C)=O>>C=C[SiH](C)C(C)=O.N=C=O  80
C#CC(C)(OC)C(N)=O>>C#CC(C)OC.N=C=O  92